Calculated relative energies of isomers, kcal/mol (gas phase, electronic energies; best shapes found; from a machine-learned potential, ±0.6 kcal/mol)

C=CNC(=S)Nc1ccncc1 < S=C1N=C2C=CN=CC2CCN1 < C/C=[NH+]\C([S-])=N\c1ccncc1 < C=CNC(=S)/N=C1\C=CN=CC1 < C=C/N=C(\[S-])[NH2+]c1ccncc1 < C=C/N=C(/[S-])NC1=CC=[N+]=CC1
0, 14, 21, 28, 30, 54

ClCNC1=NCCCS1 < ClC/N=C1/NCCCS1 < C=CCNC(=S)NCCl < C=CCSC(=N)NCCl < C=CC/N=C(\[S-])[NH2+]CCl
0, 3, 8, 17, 37

CC1=C(F)C(C)N=C1 < CC1CN=CC=C1F < CC1C=NCC=C1F < CC1=C(F)C2CN2C1
0, 2, 3, 24

C[C@@H]1CC(=O)C[C@H]1Br < C[C@@H]1CC(O)=C[C@H]1Br < C[C@@H]1C=C(O)C[C@H]1Br < C[C@H](C=C=O)[C@@H](C)Br < C=C(O)C/C(C)=C/Br < C=CC(Br)CC(=C)O
0, 10, 11, 21, 28, 30

NC(=S)NCCl < N/C(S)=N\CCl ≈ N=C(S)NCCl < [NH3+]/C([S-])=N/CCl < N=C([S-])[NH2+]CCl
0, 10, 10, 26, 28

ClCNC1=NCC=CS1 < C#CCNC(=S)NCCl < C=C=CSC(=N)NCCl < C#CCN/C(S)=N\CCl < C#CC/N=C(\[S-])[NH2+]CCl
0, 26, 30, 39, 53